Easiest reactions found, calculated (gas phase, no zero-point energy; products apart; closed-shell steps only; from a machine-learned potential)

Reactant: COC(OC)C1(C)CCO1
Product: C=C(C)C(OC)OC.C=O
Barrier: 62.5 ± 0.4 kcal/mol
Reaction energy: 14.2 ± 0.4 kcal/mol

Reactant: COC(OC)C1(C)CCO1
Product: C=C(CCO)C(OC)OC
Barrier: 63.6 ± 0.4 kcal/mol
Reaction energy: -2.1 ± 0.4 kcal/mol

Reactant: COC(OC)C1(C)CCO1
Product: C=C.COC(OC)C(C)=O
Barrier: 64.1 ± 0.4 kcal/mol
Reaction energy: 7.9 ± 0.4 kcal/mol

Reactant: COC(OC)C1(C)CCO1
Product: C.C=C1CCO1.COC=O
Barrier: 94.2 ± 0.4 kcal/mol
Reaction energy: 10.3 ± 0.4 kcal/mol

Reactant: COC(OC)C1(C)CCO1
Product: COC(OC)/C(C)=C\CO
Barrier: 95.2 ± 0.4 kcal/mol
Reaction energy: -2.8 ± 0.4 kcal/mol

Reactant: COC(OC)C1(C)CCO1
Product: COC(OC)C1(C)[CH-]C[OH+]1
Barrier: 95.3 ± 0.4 kcal/mol
Reaction energy: 92.7 ± 0.4 kcal/mol

---

Reactant: C/C(N)=C/O[C@@](O)(Cl)[C@@H](N)Cl
Product: C/C(N)=C/OC(=O)C(N)Cl.Cl
Barrier: 21.5 ± 0.8 kcal/mol
Reaction energy: -1.9 ± 0.8 kcal/mol

Reactant: C/C(N)=C/O[C@@](O)(Cl)[C@@H](N)Cl
Product: C/C(N)=C/O.NC(Cl)C(=O)Cl
Barrier: 45.4 ± 0.8 kcal/mol
Reaction energy: 6.8 ± 0.8 kcal/mol

Reactant: C/C(N)=C/O[C@@](O)(Cl)[C@@H](N)Cl
Product: CC(N)C=O.N/C(Cl)=C(\O)Cl
Barrier: 58.2 ± 0.8 kcal/mol
Reaction energy: 20.0 ± 0.8 kcal/mol

---

Reactant: COc1ccc(C2=CC2C(N)=O)cc1
Product: C=O.NC(=O)C1C=C1c1ccccc1
Barrier: 107.1 ± 1.0 kcal/mol
Reaction energy: 13.9 ± 1.0 kcal/mol

---

Reactant: C=C1CP[C@@H](C)[C@@]1(N)F
Product: C=C1CPC(C)C1=N.F
Barrier: 41.2 ± 0.6 kcal/mol
Reaction energy: 11.3 ± 0.6 kcal/mol

Reactant: C=C1CP[C@@H](C)[C@@]1(N)F
Product: C=C(CPCC)C(=N)F
Barrier: 96.3 ± 0.6 kcal/mol
Reaction energy: 9.1 ± 0.6 kcal/mol

Reactant: C=C1CP[C@@H](C)[C@@]1(N)F
Product: C=CCPC(C)C(=N)F
Barrier: 103.2 ± 0.6 kcal/mol
Reaction energy: 12.8 ± 0.6 kcal/mol